Calculated reaction energies (electronic energies, gas phase; relative to separate molecules; products apart, ions in contact; closed-shell steps only; machine-learned potential)

**C=C=C(C)/C=C1\SCN1O**
- C=C1S/C(=[N+](\[CH2-])O)C=C1C: energy change -10.9 ± 0.7 kcal/mol
- C=C1C(C)=C/C(=N\O)[S+]1[CH2-]: energy change 6.6 ± 0.7 kcal/mol
**CC(C)C(=N)[BH2-]C1=NC1(C)C#[O+]**
- CC1=[N+]=C1[BH2-]C(=N)C(C)C.[C-]#[O+]: energy change 4.5 ± 0.8 kcal/mol
**C[C@]1(N)C[C@@H](O)CCC1=O**
- C=C(N)CC(O)CCC=O: energy change 21.8 ± 0.7 kcal/mol
- CC[C@H]1C[C@](C)(N)C(=O)O1: energy change -6.7 ± 0.7 kcal/mol
- CCC(O)CC(C)=N.[C-]#[O+]: energy change 16.8 ± 0.7 kcal/mol
- CC(C)(N)C(=O)CCC=O: energy change 12.6 ± 0.7 kcal/mol
**CCC(C)(O)C(O)O**
- CCC(C)(O)C=O.O: energy change 10.6 ± 0.3 kcal/mol
- CCC(=O)C(C)O.O: energy change 6.2 ± 0.3 kcal/mol
- C/C=C(\C)C(O)O.O: energy change 16.8 ± 0.3 kcal/mol
- CC.CC(=O)C(O)O: energy change 13.3 ± 0.3 kcal/mol
- C.CCC(=O)C(O)O: energy change 10.4 ± 0.3 kcal/mol
**CN(S)NCBr.CN1C=CC1=N**
- C=[N+](S)NCBr.CN1CC=C1[NH-]: energy change 42.0 ± 0.8 kcal/mol
**CC(CBr)OC(O)O**
- CC(O)CBr.O=CO: energy change 0.1 ± 0.6 kcal/mol
- CC(CBr)OC=O.O: energy change -0.9 ± 0.6 kcal/mol
- CC(Br)COC(O)O: energy change 0.8 ± 0.6 kcal/mol
- Br.C=C(C)OC(O)O: energy change 17.5 ± 0.6 kcal/mol
- CCC(Br)OC(O)O: energy change -1.9 ± 0.6 kcal/mol
- C=CCBr.OC(O)O: energy change 18.6 ± 0.6 kcal/mol
**CN1/C(=C/N)NNC1O**
- CN(C=O)/C(=C/N)NN: energy change -5.2 ± 0.6 kcal/mol
- C/N=C(\CN)NNC=O: energy change -12.1 ± 0.7 kcal/mol
- CN1C=NN/C1=C\N.O: energy change -1.1 ± 0.6 kcal/mol
- CN1C(=N)[C@H](N)N[C@@H]1O: energy change -37.2 ± 0.6 kcal/mol
**C=C(COC(=O)CN)C(C)=O**
- CC1=C2COC(CN)(OC2)O1: energy change 62.8 ± 0.8 kcal/mol
- CC1(COC(=O)CN)CC1=O: energy change 24.5 ± 0.8 kcal/mol
- C=C(CO)C(C)=O.NC=C=O: energy change 42.9 ± 0.8 kcal/mol
- C=CCOC(=O)CNC(C)=O: energy change -11.6 ± 0.8 kcal/mol
- CC(=O)C1=CC(O)(CN)OC1: energy change 1.9 ± 0.8 kcal/mol
**C/N=C(\C#CO)C[SiH3]**
- C=NC(=C=CO)C[SiH3]: energy change -3.3 ± 0.6 kcal/mol
- C/N=C1/C[SiH2]/C1=C\O: energy change -28.6 ± 0.6 kcal/mol
- CN/C(C#CO)=C\[SiH3]: energy change 4.1 ± 0.6 kcal/mol
- C/N=C(\C=C=O)C[SiH3]: energy change -32.8 ± 0.6 kcal/mol
- CNC(=C=C=O)C[SiH3]: energy change -27.5 ± 0.6 kcal/mol
**CS/N=C(\C)N.CSNN1C=CP1**
- C=C(N)N(SC)C1CPN1NSC: energy change -14.4 ± 0.9 kcal/mol
**CCB1CO1.NC(N)CC=S**
- CC[BH-](C=O)/[S+]=C/CC(N)N: energy change -1.1 ± 0.8 kcal/mol
- CC[BH-](C=O)/[S+]=C\CC(N)N: energy change 1.4 ± 0.8 kcal/mol
**OC(O)C1C=C1S**
- OC(O)/C=C\[C]S: energy change 12.6 ± 0.5 kcal/mol
- O=CO.SC1=CC1: energy change 4.3 ± 0.5 kcal/mol
- O.O=CC1C=C1S: energy change 8.7 ± 0.5 kcal/mol
- OC(O)CC=C=S: energy change -28.1 ± 0.5 kcal/mol
- OC(O)C1=CC1=S.[H][H]: energy change 28.2 ± 0.5 kcal/mol